Calculated reaction path (gas phase, no zero-point energy; machine-learned potential, ±3 kJ/mol)

CC#CC(=O)C(O)(Br)ONC → Br.CC#CC(=O)C(=O)ONC (loss of hydrogen bromide)

Reactant (Å):
C 1.630 1.194 -2.596
C 1.276 0.270 -1.530
C 0.983 -0.492 -0.640
C 0.676 -1.420 0.409
O 0.842 -2.617 0.306
C 0.202 -0.908 1.800
O 0.394 -1.872 2.736
Br 1.332 0.638 2.293
O -1.127 -0.503 1.811
N -1.647 -0.397 0.472
C -1.936 1.007 0.216
H 0.783 1.833 -2.840
H 1.927 0.652 -3.491
H 2.458 1.828 -2.283
H 0.566 -2.687 2.234
H -2.518 -0.910 0.552
H -2.545 1.457 1.001
H -2.463 1.057 -0.735
H -0.997 1.549 0.130

Transition state (Å), 75 kJ/mol above it:
C 1.441 1.294 -2.515
C 1.137 0.300 -1.497
C 0.917 -0.499 -0.619
C 0.729 -1.514 0.374
O 1.076 -2.668 0.267
C -0.094 -1.239 1.643
O 0.217 -1.743 2.768
Br 2.365 0.046 2.125
O -1.298 -0.768 1.619
N -1.784 -0.498 0.269
C -1.961 0.948 0.182
H 0.586 1.944 -2.689
H 1.708 0.812 -3.453
H 2.280 1.907 -2.189
H 1.215 -1.602 2.836
H -2.696 -0.942 0.325
H -2.559 1.349 1.001
H -2.462 1.132 -0.767
H -0.983 1.418 0.164

Product (Å), at -21 kJ/mol:
C 2.036 1.672 -1.783
C 1.393 0.529 -1.151
C 0.894 -0.436 -0.624
C 0.357 -1.510 0.170
O 0.480 -2.688 -0.062
C -0.280 -1.058 1.488
O 0.344 -0.948 2.506
Br 3.628 -0.083 2.158
O -1.600 -0.798 1.459
N -2.107 -0.943 0.113
C -2.739 0.323 -0.230
H 1.328 2.489 -1.909
H 2.435 1.399 -2.756
H 2.854 2.019 -1.154
H 2.299 -0.536 2.407
H -2.817 -1.658 0.228
H -3.447 0.662 0.527
H -3.256 0.170 -1.175
H -1.966 1.074 -0.371

Bond lengths, start to saddle to product (Å; atoms in order): C6–Br8 1.98, 2.82, 4.08; O7–H15 0.97, 1.01, 2.00; Br8–H15 3.41, 2.13, 1.43